Easiest reactions found, calculated (gas phase, electronic energies; relative to the pair in contact; products in contact; closed-shell steps only; machine-learned potential)

reactant: COCOCS(C)=O.[Cl-]
product: COCOCCl.CS[O-]
barrier: 66.8 ± 2.1 kcal/mol
reaction energy: 33.2 ± 0.6 kcal/mol

reactant: COCOCc1ccco1.[OH-]
product: COCO[CH-]c1ccco1.O
barrier: 6.6 ± 0.4 kcal/mol
reaction energy: 2.6 ± 0.5 kcal/mol

reactant: COCOCc1ccco1.[OH-]
product: COCOCc1[c-]cco1.O
barrier: 8.8 ± 0.5 kcal/mol
reaction energy: 4.7 ± 0.5 kcal/mol

reactant: COCOCc1ccco1.[OH-]
product: COCOCC1(O)C=C[CH-]O1
barrier: 18.4 ± 0.5 kcal/mol
reaction energy: 12.5 ± 0.4 kcal/mol

reactant: COCOCc1ccco1.[OH-]
product: COCOCC1=C[CH-]C(O)O1
barrier: 25.2 ± 0.5 kcal/mol
reaction energy: 8.1 ± 0.4 kcal/mol

reactant: C=CCOCOC.C[C+](C)C
product: C.C=C(COCOC)[C+](C)C
barrier: 27.8 ± 0.5 kcal/mol
reaction energy: -5.3 ± 0.4 kcal/mol